[1,3] hydrogen shift, calculated (electronic energies, gas phase; closed-shell steps only; from a machine-learned potential)

(barrier; kcal/mol)
C[C@@]1(O)CCC(=N)[C@H]1Cl → CC1(O)CCC(N)=C1Cl: 72.2 ± 0.6
C=C/C(O)=C/C(C)(C)C → C=CC(=O)CC(C)(C)C: 60.7 ± 0.4
O=C[C@@H]1[C@@H]2[C@H](Cl)N21 → O/C=C1\[C@@H]2[C@H](Cl)N12: 75.1 ± 0.5
O=CC1C=CCCC1 → O/C=C1/C=CCCC1: 69.4 ± 0.3
O=[N+]([O-])C1C=CCCC1 → [O-]/[N+](O)=C1/C=CCCC1: 65.2 ± 0.6
CC#C[C@@H]1CCC=C[C@@H]1[N+](=O)[O-] → CC#CC1CCC=C/C1=[N+](/[O-])O: 65.4 ± 0.9
CC(N=C=O)SN → C/C(=N\C=O)SN: 72.0 ± 0.5
C=CC(C)(CF)NCN → C=[C-]C(C)(CF)[NH2+]CN: 65.6 ± 0.6
CC(N)(CCl)SNN → CC([NH3+])([CH-]Cl)SNN: 69.5 ± 0.6
OC(=S)CNCC#CCl → O=C(S)CNCC#CCl: 29.9 ± 0.6
C=C(N)C=C(N)N → C=C(N)CC(=N)N: 59.1 ± 0.5